Lowest calculated barriers found (gas phase, no zero-point energy; products apart; closed-shell steps only; machine-learned potential, ±0.7 kcal/mol)

Start: CSC1(C#CBr)COC1
* BrC=C=C1COC1.C=S, energy change 22.2 kcal/mol, activation energy 43.1 kcal/mol
* CSC12COC(Br)=C1C2, energy change -2.1 kcal/mol, activation energy 81.5 kcal/mol

Start: CN/C(C)=C1\NCNC1C
* C=NC(C)/C(N)=C(\C)NC, energy change 9.6 kcal/mol, activation energy 69.2 kcal/mol